Computed reactions and their energies (gas phase, electronic energies; relative to separate molecules; closed-shell steps only; ±2 kJ/mol)

reaction, reaction energy (kJ/mol)
CB[C@@H]1C[C@]1(CO)CCC >> CB/C=C\C(CO)CCC  -9
CB[C@@H]1C[C@]1(CO)CCC >> CBCC/C(=C/O)CCC  -18
CCC1(C)CCC=C(O)O1 >> C=C(CC)CCCC(=O)O  -38
CCC1(C)CCC=C(O)O1 >> CCC(C)(O)CCC=C=O  63
CCC1(C)CCC=C(O)O1 >> C=C(CC)CCC=C(O)O  67
CCC1(C)CCC=C(O)O1 >> C/C=C(\C)CCC=C(O)O  65
C[SiH](C)N=N.N/C=C(/N)Br >> C[SiH](C)NNC(N)C(=N)Br  -142
C[SiH](C)N=N.N/C=C(/N)Br >> C[SiH](C)N(N)C(N)(Br)C=N  -138
C[SiH](C)N=N.N/C=C(/N)Br >> C[SiH](C)NNC(N)(Br)C=N  -138
C=C=C(C)N1C=CN1 >> C=C=C(C)/N=C/C=N  -176
C=C=C(C)N1C=CN1 >> C=C=C(C)/N=C\C=N  -161
C=C=C(C)N1C=CN1 >> C=C/C(C)=[N+]1/C=C[N-]1  -9
C=C=C(C)N1C=CN1 >> CC#CCC1C=NN1  -59
C=C=C(C)N1C=CN1 >> C=C=C(C)[N+]1=CC[N-]1  57